Calculated reactions, lowest barriers found (gas phase, no zero-point energy; relative to separate molecules; products apart, ions in contact; closed-shell steps only)

**C#C[C@@](O)(Cl)[C@@H](C)N=C**

| product | reaction energy (eV) | barrier (eV) |
|---|---|---|
| C/C=N/CC=C=C(O)Cl | 0.04 ± 0.03 | 1.59 ± 0.03 |
| C#CC(=O)C(C)N=C.Cl | 0.44 ± 0.03 | 1.66 ± 0.03 |
| C#C/C(O)=C(\C)N=C.Cl | 0.30 ± 0.03 | 1.94 ± 0.03 |
| C#CC(=O)Cl.C/C=N/C | 0.44 ± 0.03 | 2.21 ± 0.03 |
| C=C=C(O)Cl.C=CN=C | 1.26 ± 0.03 | 2.78 ± 0.03 |
| C[C@H]1N2CC2=C[C@@]1(O)Cl | 0.40 ± 0.03 | 3.00 ± 0.03 |
| C=NC1CCC(Cl)=C1O | -1.45 ± 0.03 | 3.12 ± 0.03 |
| C=N[C@@]1(C)C(=C)[C@@]1(O)Cl | 0.35 ± 0.03 | 3.53 ± 0.09 |
| C#C.C=NC(C)C(=O)Cl | 0.46 ± 0.03 | 3.59 ± 0.03 |

---

**CC(N)(F)C=N.CC1CC=NS1**

| product | reaction energy (eV) | barrier (eV) |
|---|---|---|
| C[C@@H]1C=CN([C@H](N)[C@](C)(N)F)S1 | -0.48 ± 0.04 | 1.55 ± 0.04 |

---

**C=C1CCOC2(CO1)N=N2**

| product | reaction energy (eV) | barrier (eV) |
|---|---|---|
| C=C1/N=N\CC(=O)CCO1 | -0.40 ± 0.03 | 2.31 ± 0.09 |
| C=C(CC=O)OCC1=NN1 | 0.90 ± 0.03 | 2.50 ± 0.03 |
| C=CC(=C)OCC1(O)N=N1 | 0.21 ± 0.03 | 2.94 ± 0.03 |
| C#CCCOC1(CO)N=N1 | 1.05 ± 0.03 | 3.48 ± 0.03 |
| C=C(CCO)OC=C1N=N1 | 1.33 ± 0.03 | 3.80 ± 0.03 |

---

**CC=C=CN=N.NC(=S)CCS**

| product | reaction energy (eV) | barrier (eV) |
|---|---|---|
| CC(/C=C\N=N)SC(=N)CCS | -1.06 ± 0.04 | 1.23 ± 0.04 |
| C=C/C=C\N=N.N=C(S)CCS | -0.14 ± 0.04 | 1.92 ± 0.04 |
| CC/C(=C\N=N)SCCC(N)=S | -1.73 ± 0.04 | 2.36 ± 0.04 |

---

**CN[C@@H]1C[C@]1(F)C(C)=O**

| product | reaction energy (eV) | barrier (eV) |
|---|---|---|
| C/N=C\C/C(F)=C(/C)O | 0.20 ± 0.03 | 1.35 ± 0.03 |
| C/N=C/C(C)(F)C(C)=O | -0.56 ± 0.03 | 2.28 ± 0.09 |
| C[NH2+][C@@H]1[CH-][C@]1(F)C(C)=O | 2.32 ± 0.03 | 2.95 ± 0.03 |
| C=C(O)[C@@]1(F)C[C@H]1NC | 0.46 ± 0.03 | 3.11 ± 0.03 |
| C.CN1C(=O)[C@@]2(F)C[C@@H]12 | 1.01 ± 0.03 | 4.04 ± 0.03 |

---

**S=C1NO1**

| product | reaction energy (eV) | barrier (eV) |
|---|---|---|
| O=C1NS1 | -1.48 ± 0.01 | 0.29 ± 0.01 |

---

**CC[N+](C)(C)CCC(=O)O**

| product | reaction energy (eV) | barrier (eV) |
|---|---|---|
| CCOC(=[OH+])CCN(C)C | 1.39 ± 0.03 | 2.89 ± 0.03 |
| C=C.C[NH+](C)CCC(=O)O | 0.84 ± 0.03 | 3.30 ± 0.03 |
| CC[OH+]C(=O)CCN(C)C | 2.30 ± 0.03 | 3.33 ± 0.03 |
| C=CC(=O)O.CC[NH+](C)C | 0.18 ± 0.03 | 3.34 ± 0.03 |
| CCN(C)CCC(=[OH+])OC | 1.58 ± 0.03 | 3.34 ± 0.03 |
| CCN(C)CCC(=O)[OH+]C | 2.46 ± 0.03 | 3.83 ± 0.03 |

---

**N=C1CO1.NOC(=O)SN**

| product | reaction energy (eV) | barrier (eV) |
|---|---|---|
| NSC(=O)ONCC(N)=O | -2.64 ± 0.03 | 0.46 ± 0.03 |
| N=C([O-])C[S+](N)C(=O)ON | -0.27 ± 0.03 | 1.55 ± 0.03 |

---

**C1CC2ON(C1)CS2**

| product | reaction energy (eV) | barrier (eV) |
|---|---|---|
| OC1CCCN=CS1 | -1.10 ± 0.03 | 2.53 ± 0.09 |
| C=C.C=NCSC=O | 0.33 ± 0.03 | 2.63 ± 0.09 |
| SCN1CCC=CO1 | 0.65 ± 0.02 | 2.86 ± 0.02 |

---

**[BH3-]/[NH+]=C/Cc1cccs1**

| product | reaction energy (eV) | barrier (eV) |
|---|---|---|
| BNCCc1cccs1 | -1.28 ± 0.03 | 1.15 ± 0.03 |
| C=C1CC=CS1.[BH3-][N+]#C | 1.98 ± 0.03 | 2.70 ± 0.03 |
| [BH3-][N+]1=CCC12CC=CS2 | 1.21 ± 0.03 | 3.20 ± 0.03 |
| [BH3-][N+]1=CCC12C=CCS2 | 1.20 ± 0.03 | 3.23 ± 0.03 |
| [BH3-][N+]1=CC[C@@H]2SC=C[C@@H]21 | 0.13 ± 0.03 | 3.50 ± 0.09 |
| Cc1cccs1.[BH3-][N+]#C | 1.08 ± 0.03 | 4.76 ± 0.03 |

---

**COCC(F)=S**

| product | reaction energy (eV) | barrier (eV) |
|---|---|---|
| C=C(F)S.C=O | 0.75 ± 0.02 | 2.16 ± 0.02 |
| CO/C=C(\F)S | 0.33 ± 0.02 | 2.64 ± 0.02 |
| COC=C=S.F | 1.03 ± 0.02 | 2.90 ± 0.02 |
| C=C(F)SOC | 0.66 ± 0.02 | 3.00 ± 0.02 |
| C/[S+]=C(/F)C[O-] | 2.21 ± 0.02 | 3.34 ± 0.02 |
| FC1(S)COC1 | 0.30 ± 0.02 | 3.41 ± 0.02 |
| F.S=C1COC1 | 0.75 ± 0.02 | 3.55 ± 0.02 |
| C.O=CC(F)=S | 0.12 ± 0.02 | 3.85 ± 0.09 |

---

**C/C=N\CSN.C=C(C)NNC**

| product | reaction energy (eV) | barrier (eV) |
|---|---|---|
| CNNC(C)(C)C(C)/N=C/SN | -1.14 ± 0.04 | 1.61 ± 0.04 |
| C=C(C)N(NC)C(C)NCSN | -0.84 ± 0.04 | 1.98 ± 0.04 |